[4+2] cycloaddition, calculated (electronic energies, gas phase; relative to separate molecules; from a machine-learned potential)

reaction energy, barrier in kcal/mol
C1=CCC=C1.C=C=COC(F)(F)F>>C=C1[C@H]2C=C[C@H](C2)[C@H]1OC(F)(F)F  -45.6 ± 0.9  17.1 ± 0.9
C=C(CO)CF.N=NC(=O)C=O>>O=CC1=NNC(CO)(CF)CO1  -43.2 ± 0.8  21.5 ± 0.9
C=C=CC(=C)C.C=CC=C>>C=CC1CC(=C)C=C(C)C1  -56.9 ± 0.4  21.7 ± 0.4
C=C/C=C/OC.C=C=C>>C=C1CC=CC(OC)C1  -51.8 ± 0.4  24.8 ± 0.4
C=C=CC.c1c[nH]cn1>>C/C=C1/C[C@H]2C=N[C@@H]1N2  -15.8 ± 0.6  28.3 ± 0.7
C=C=CC=O.c1ccncc1>>O=C/C=C1/C[C@H]2C=C[C@@H]1N=C2  -16.3 ± 0.8  33.8 ± 0.8
C=C=CC=C.c1ccncc1>>C=C1C=CC[C@H]2C=NC=C[C@@H]12  -26.1 ± 0.8  34.0 ± 0.9
C1=CCC=C1.C=C=Cc1ccc(F)cc1>>C=C=C[C@]12C=CC(F)=C[C@H]1[C@@H]1C=C[C@H]2C1  7.7 ± 1.1  34.6 ± 1.1
C=C=COC(F)(F)F.c1ccncc1>>FC(F)(F)O/C=C1\CN2C=CC1C=C2  -2.5 ± 1.0  38.4 ± 1.1
C=C=CC=O.c1ccncc1>>C=C=C[C@H]1O[C@H]2C=C[C@@H]1N=C2  19.9 ± 0.8  39.8 ± 0.8